Isomers, calculated energies in kcal/mol (gas phase, electronic energies; best shapes found; machine-learned potential, ±0.5 kcal/mol)

CC1=CC(/C(N)=C/Cl)[SiH2]C1  0.0
C=C(C)/C=C([SiH3])/C(N)=C/Cl  25.6
C=C(C)[C@@H]1C([SiH3])=C(N)[C@H]1Cl  26.7
C=C(C)C[C@@]1([SiH3])C(=N)[C@H]1Cl  47.5

O=CNC=C=S  0.0
[S-]c1c[nH+]co1  1.9
O=C(S)C1C=N1  16.8
OC(=S)C1C=N1  18.6
O=CC1NC1=S  19.1
S=C1O[C@@H]2N[C@H]12  31.4

CN(PO)C(=O)F  0.0
C/N=C(\F)OPO  13.9
CO/C(F)=N/PO  25.2

C[C@H]1O[C@H](C)[C@@](C)(P)O1  0.0
C[C@H]1OCC[C@@](C)(P)O1  1.7
C[C@@H](O)O[C@]1(C)P[C@@H]1C  7.2
C=C[C@@](C)(P)O[C@@H](C)O  15.3